Calculated reaction energies (gas phase, no zero-point energy; reactants and products apart; ±0.8 kcal/mol)

Reactions of C/N=C\C(N)=O.C=CC(=C)OC
- C/N=C\C1(N)CC(OC)=CCO1: reaction energy -9 kcal/mol

---

Reactions of C/N=C\Br.C=CC(=C)OC
- C=N[C@@H](Br)[C@@H](C)C(=C)OC: reaction energy -20 kcal/mol
- C=N[C@@H](Br)[C@H](C)C(=C)OC: reaction energy -20 kcal/mol

---

Reactions of C=CC(=C)OC.C=CCCN=C
- C=CCCN1CC=C(OC)CC1: reaction energy -34 kcal/mol

---

Reactions of C/N=C/C(=O)O.C=CC(=C)OC
- COC1=CCC(C(=O)O)N(C)C1: reaction energy -30 kcal/mol
- C=CC(C)(OC)OC(=O)/C=N/C: reaction energy -8 kcal/mol
- C=N[C@@H](C(=O)O)[C@H](C)C(=C)OC: reaction energy -18 kcal/mol
- C=C(CCOC(=O)/C=N/C)OC: reaction energy -10 kcal/mol

---

Reactions of C/N=C/OC.C=CN(C)C
- C=NC(CCN(C)C)OC: reaction energy -8 kcal/mol
- C=N[C@@H](OC)[C@H](C)N(C)C: reaction energy -7 kcal/mol
- CC(CN(C)C=O)N(C)C: reaction energy -37 kcal/mol
- C=C(/C=N/C)N(C)C.CO: reaction energy 2 kcal/mol

---

Reactions of C=CN(C)C.C=NCC(=O)OC
- COC(=O)/C=N/CCCN(C)C: reaction energy -23 kcal/mol
- C=N/C=C(\OC)OCCN(C)C: reaction energy 14 kcal/mol